Loss of formaldehyde, calculated (electronic energies, gas phase; products apart; closed-shell steps only; ±0.6 kcal/mol)

(barrier, reaction energy; kcal/mol)
- CCCC(C)NNCO → C=O.CCCC(C)NN: 45, +21
- CC/C(=N/CO)C(C)=O → C=O.CCC(=N)C(C)=O: 48, +14
- C=C(C)C1=NC1OC → C=C(C)C1=CN1.C=O: 64, +48
- C[C@H]1[C@H](N)[C@]1(CN)CCO → C=O.C[C@H]1[C@H](N)[C@@]1(C)CN: 94, +20